Computed reactions, easiest found (electronic energies, gas phase; reactants and products apart; closed-shell steps only; machine-learned potential)

**C[SiH](C)N1N(O)N1F.O=CC(S)Br**

| product | reaction energy (kJ/mol) | barrier (kJ/mol) |
|---|---|---|
| C[Si](C)(OCC(S)Br)N1N(O)N1F | -213 ± 4 | 92 ± 4 |

**C=NC(O)Cl.FP1CC1**

| product | reaction energy (kJ/mol) | barrier (kJ/mol) |
|---|---|---|
| C=C.OC(Cl)N1CP1F | 2 ± 3 | 174 ± 3 |
| C=NC(Cl)OP1CC1.F | 24 ± 3 | 200 ± 3 |

**C1P[C@@H]2N[C@H]12.NC(=O)[SiH2]O**

| product | reaction energy (kJ/mol) | barrier (kJ/mol) |
|---|---|---|
| NP1C[C@H]2N[C@H]21.O=C[SiH2]O | 34 ± 3 | 203 ± 3 |
| N[C@H](OP1C[C@H]2N[C@H]21)[SiH2]O | -46 ± 3 | 204 ± 3 |
| NPC[C@H]1N[C@H]1C(=O)[SiH2]O | -75 ± 3 | 204 ± 3 |

**B1CC=C=CN1.C=C1PNC1=O**

| product | reaction energy (kJ/mol) | barrier (kJ/mol) |
|---|---|---|
| [O-]C1=C(CC2=CCB[NH+]=C2)PN1 | -105 ± 10 | 17 ± 4 |
| B1CC=C2OC34N[PH]3=C4CC2N1 | -217 ± 4 | 83 ± 4 |

**CC[C@@H]1[C@@H](O)[C@H]1N(C)N**

| product | reaction energy (kJ/mol) | barrier (kJ/mol) |
|---|---|---|
| CCC(C=O)CN(C)N | -67 ± 3 | 261 ± 3 |
| CCCC(C=O)N(C)N | -62 ± 3 | 310 ± 3 |

**C=C(SC)C(C)(F)/C=C/C**

| product | reaction energy (kJ/mol) | barrier (kJ/mol) |
|---|---|---|
| C=C[C@@H]1[C@](C)(F)[C@@]1(C)SC | 36 ± 3 | 236 ± 3 |
| C#CC.CS/C(C)=C(\C)F | 145 ± 3 | 296 ± 3 |
| C#CSC.CC/C=C(/C)F | 162 ± 3 | 305 ± 3 |

**C[C@@H]1C[C@H](C)[C@@]12CS2**

| product | reaction energy (kJ/mol) | barrier (kJ/mol) |
|---|---|---|
| C[C@@H]1C[C@H](C)/C1=C/S | 18 ± 2 | 239 ± 9 |

**C=C=CC1CO1.CC=C=C(O)S**

| product | reaction energy (kJ/mol) | barrier (kJ/mol) |
|---|---|---|
| C=C(/C=C/CO)/C(=C/C)C(=O)S | -352 ± 4 | 42 ± 4 |
| C=C[C@@H](/C(=C/C)C(O)=S)[C@H]1CO1 | -271 ± 4 | 91 ± 4 |
| C=C[C@@H]([C@@H]1CO1)[C@@](O)(S)C#CC | -153 ± 4 | 160 ± 4 |

**CCC(F)(OCO)SNN**

| product | reaction energy (kJ/mol) | barrier (kJ/mol) |
|---|---|---|
| C=O.CCC(O)(F)SNN | 47 ± 3 | 201 ± 3 |
| CCC(F)(S)OCO.N=N | 57 ± 3 | 203 ± 9 |
| C/C=C(\F)SNN.OCO | 93 ± 3 | 294 ± 3 |

**O[Si@@H]1OC[C@H]2CN21**

| product | reaction energy (kJ/mol) | barrier (kJ/mol) |
|---|---|---|
| O[SiH]1OC[C-]2C[NH+]21 | 191 ± 2 | 261 ± 2 |

**CCN(C=O)C(O)=C=O**

| product | reaction energy (kJ/mol) | barrier (kJ/mol) |
|---|---|---|
| CC/N=C(\O)C(=O)C=O | -45 ± 3 | 152 ± 3 |
| C/C=[N+](C=O)\C(O)=C\[O-] | 69 ± 9 | 176 ± 3 |
| CCN1C(=O)C(=O)C1O | -65 ± 3 | 185 ± 3 |
| C=C.O=C/N=C(/O)C=O | 44 ± 3 | 237 ± 3 |

**C=CC(=O)/C(F)=C(\C=O)OC**

| product | reaction energy (kJ/mol) | barrier (kJ/mol) |
|---|---|---|
| C=CC1=C(F)C(OC)C(=O)O1 | -63 ± 3 | 156 ± 3 |
| C=C/C(O)=C(\F)C(=C=O)OC | 65 ± 3 | 158 ± 3 |
| C/C=C1\OC(=O)C(OC)=C1F | -116 ± 3 | 269 ± 3 |